Computed reactions, easiest found (electronic energies, gas phase; products apart)

reaction, reaction energy, barrier (eV)
CC1=CCCSC1(C)F>>CC1=C(C)SCC=C1.F  +0.45 ± 0.03  2.20 ± 0.03
CC1=CCCSC1(C)F>>C=C/C(C)=C(/C)F.C=S  +1.95 ± 0.03  2.35 ± 0.03
CC1=CCCSC1(C)F>>C/C(F)=C(C)/C=C\CS  +0.89 ± 0.03  3.16 ± 0.03
CC1=CCCSC1(C)F>>C/C(F)=C(\C)CCC=S  +0.85 ± 0.03  3.18 ± 0.03
CC1=CCCSC1(C)F>>C/C(=C/CC=S)C(C)F  +0.93 ± 0.03  3.33 ± 0.09
CC1=CCCSC1(C)F>>C=C/C=C(/C)C(C)(F)S  +0.84 ± 0.03  3.43 ± 0.03